Computed reactions, easiest found (electronic energies, gas phase; relative to separate molecules; products apart, ions in contact; machine-learned potential)

# O=C1OCC2=CC=CC12
1. O=C1OCC2=C1CC=C2; barrier 25.4 ± 0.4 kcal/mol, energy change -9.0 ± 0.4 kcal/mol
2. O=C1OCC2C=CC=C12; barrier 27.7 ± 0.4 kcal/mol, energy change -1.9 ± 0.4 kcal/mol
3. O=C1OCC12C=CC=C2; barrier 32.5 ± 0.4 kcal/mol, energy change +8.4 ± 0.4 kcal/mol
4. C=C1C=CC=C1.O=C=O; barrier 43.0 ± 0.5 kcal/mol, energy change -11.7 ± 0.4 kcal/mol

---

# CC(=O)[C@@]1(P)C[C@@H]1C
1. C[C@H]1C[C@@]12P[C@]2(C)O; barrier 48.7 ± 0.6 kcal/mol, energy change +19.0 ± 0.6 kcal/mol
2. C=C(C)/C(P)=C(/C)O; barrier 60.7 ± 2.1 kcal/mol, energy change +0.3 ± 0.6 kcal/mol
3. C=C(O)[C@@]1(P)C[C@@H]1C; barrier 67.5 ± 0.6 kcal/mol, energy change +13.2 ± 0.6 kcal/mol
4. C[C@@H]1OP[C@@]12C[C@@H]2C; barrier 85.1 ± 0.6 kcal/mol, energy change +5.3 ± 0.6 kcal/mol

---

# CC(N)NF.Sc1c[nH]oss1
1. C/[NH+]=C/N.F.[S-]c1c[nH]oss1; barrier 40.5 ± 0.9 kcal/mol, energy change -53.7 ± 0.9 kcal/mol
2. C[C@@H](N)N(F)[C@H]1NOSS[C@@H]1S; barrier 54.8 ± 0.8 kcal/mol, energy change -11.5 ± 0.8 kcal/mol

---

# C=NCC=C=O
1. O=C1CN2CC12; barrier 37.3 ± 0.5 kcal/mol, energy change +10.7 ± 0.4 kcal/mol
2. C#N.C=CC=O; barrier 49.9 ± 0.5 kcal/mol, energy change -0.3 ± 0.4 kcal/mol
3. C#COCN=C; barrier 55.9 ± 0.4 kcal/mol, energy change +37.5 ± 0.4 kcal/mol
4. OC1=CCN=C1; barrier 74.1 ± 0.5 kcal/mol, energy change -19.6 ± 0.4 kcal/mol
5. C=NCC#CO; barrier 92.9 ± 0.4 kcal/mol, energy change +31.9 ± 0.4 kcal/mol

---

# CCC#CNS.CCC(S)SN
1. CCC(S)SN.CCC=C=NS; barrier 29.6 ± 0.8 kcal/mol, energy change -14.2 ± 0.8 kcal/mol
2. CC[C@@H](SN)S[C@H]([C]NS)CC; barrier 32.2 ± 0.9 kcal/mol, energy change -6.9 ± 0.8 kcal/mol
3. CC/C=C(\NS)NSC(S)CC; barrier 52.7 ± 0.8 kcal/mol, energy change -40.2 ± 0.9 kcal/mol

---

# CON/C(C=[SH+])=[B-](/C)O
1. CB(O)C(=N)C=S.CO; barrier 20.1 ± 0.6 kcal/mol, energy change -15.5 ± 0.6 kcal/mol
2. C=O.CB(O)C(=N)CS; barrier 32.3 ± 0.7 kcal/mol, energy change -19.6 ± 0.6 kcal/mol

---

# C[C@@]1(O)C(=O)[C@H]1C=O
1. CC(=O)/C(O)=C\C=O; barrier 6.3 ± 0.3 kcal/mol, energy change -34.7 ± 0.3 kcal/mol
2. CC1(O)C=COC1=O; barrier 13.9 ± 0.3 kcal/mol, energy change -42.6 ± 0.4 kcal/mol

---

# CC1=C=CCS/C1=N\C(N)O
1. CC1=C=CCS/C1=N\C=O.N; barrier 41.2 ± 0.8 kcal/mol, energy change +7.7 ± 0.8 kcal/mol
2. C#CC(C)=C=NC(N)O.C=S; barrier 47.8 ± 0.8 kcal/mol, energy change +40.9 ± 0.8 kcal/mol
3. CC1=C2CCSC12/N=C(/N)O; barrier 48.8 ± 0.8 kcal/mol, energy change -5.5 ± 0.8 kcal/mol
4. CC1=C=CCS/C1=N\C=N.O; barrier 50.9 ± 0.8 kcal/mol, energy change +12.0 ± 0.8 kcal/mol